Calculated reactions, lowest barriers found (electronic energies, gas phase; ±0.8 kcal/mol)

{"reactant": "N#C/C(SN)=[S+]\\[BH2-]C1=NNS1", "reactions_kcal_mol": [{"product": "N=C=C(SN)SBC1=NNS1", "barrier": 38, "reaction_energy": -15, "type": "[1,5] hydrogen shift"}]}